Calculated relative energies of isomers, kJ/mol (gas phase, electronic energies; best shapes found; from a machine-learned potential)

C=C(C=O)C[SiH2]OCC  0
CCOC1(C=O)C[SiH2]C1  150 ± 3
CC/[O+]=C1/C[SiH-]CC1O  246 ± 3

---

CC(=O)NCNC(C)=O  0
CC(=O)NC/N=C(\C)O  69 ± 3
C=C(O)NCNC(C)=O  109 ± 3

---

CNC(=O)CP(=O)(OC)OC  0
C/N=C(/O)CP(=O)(OC)OC  69 ± 3
COP1(O)(OC)CC(=O)N1C  132 ± 3
C=P(OC)(OC)OC(=O)NC  183 ± 3
CNC(=O)CP1(O)(OC)CO1  201 ± 3

---

O=C(F)C1(F)NN1  0
N=[NH+]/C(F)=C(\[O-])F  12 ± 2
N=C(NF)C(=O)F  45 ± 2
O[C@]1(F)N2N[C@]21F  169 ± 2

---

CC#CCC(=O)NC  0
CC#CC/C(O)=N\C  69 ± 2
CC#C/C=C(/O)NC  85 ± 2

---

C[C@H]1CCO[C@]1(C)S  0
CCCCOC(C)=S  9 ± 2
CC(=S)C(C)CCO  33 ± 2

---

CN(C=O)C(N)CSS  0
CN[C@@H](N)[C@@H](C=O)SS  66 ± 3
CN[C@H](O)[C@H](C=N)SS  84 ± 3
CN1[C@@H](N)[C@H](SS)[C@H]1O  88 ± 3

---

O=C1CC(=O)NC(=O)N1  0
O=c1cc(O)[nH]c(=O)[nH]1  39 ± 3
O=C1CC(O)=NC(=O)N1  57 ± 3
O=c1nc(O)cc(O)[nH]1  84 ± 3
O=C1C=C([O-])[NH2+]C(=O)N1  172 ± 3
O=c1cc([OH2+])nc([O-])[nH]1  300 ± 3

---

CCNC(C)=O  0
CC/N=C(\C)O  56 ± 2
CCOC(C)=N  64 ± 2
C=C(O)NCC  108 ± 2

---

N#CCCNC(=O)CC(F)(F)F  0
N=C1CCN1C(=O)CC(F)(F)F  73 ± 4
N#CCCN/C(O)=C/C(F)(F)F  93 ± 4